Calculated reaction path (electronic energies, gas phase; ±2 kJ/mol)

COC1=NC1(C)O → COC(=N)C(C)=O

14
reactant, positions in Å
C -1.651 0.278 2.021
O -1.041 -0.658 1.113
C -0.136 -0.085 0.347
N 0.381 1.056 0.155
C 0.892 -0.161 -0.638
C 0.672 -0.210 -2.115
O 2.164 -0.621 -0.331
H -2.414 -0.279 2.552
H -2.091 1.102 1.464
H -0.905 0.663 2.711
H 0.788 -1.229 -2.479
H -0.323 0.149 -2.360
H 1.413 0.417 -2.606
H 2.323 -0.470 0.605

14
transition state, 87 kJ/mol above the reactant
C -1.728 0.426 1.666
O -0.935 -0.301 0.726
C 0.304 0.255 0.540
N 0.855 1.262 1.040
C 1.046 -0.288 -0.578
C 0.463 -0.678 -1.880
O 2.350 -0.286 -0.515
H -2.664 -0.115 1.744
H -1.898 1.443 1.317
H -1.231 0.469 2.634
H 0.555 -1.762 -1.973
H -0.590 -0.421 -1.912
H 1.008 -0.221 -2.703
H 2.535 0.174 0.335

14
product, -151 kJ/mol relative to the reactant
C -1.544 0.294 1.637
O -0.826 -0.116 0.471
C 0.416 0.379 0.378
N 0.934 1.133 1.251
C 1.126 -0.065 -0.893
C 0.396 -0.970 -1.837
O 2.250 0.337 -1.085
H -2.519 -0.175 1.558
H -1.633 1.377 1.659
H -1.024 -0.034 2.533
H 0.125 -1.893 -1.329
H -0.536 -0.501 -2.151
H 1.028 -1.176 -2.694
H 1.877 1.363 0.942

Changing bonds at start, saddle and product (Å; atoms numbered as listed): N4–C5 1.54, 2.25, 2.46; O7–H14 0.96, 0.98, 2.30; N4–H14 2.51, 2.12, 1.02